Calculated start, saddle point and product (gas phase, electronic energies; from a machine-learned potential, ±3 kJ/mol)

C=CN/C(Br)=N\C(C)=O → C=C/N=C(Br)/N=C(/C)O ([1,5] hydrogen shift)

16
reactant, positions in Å
C 1.77 2.16 1.80
C 1.81 0.89 1.39
N 0.83 0.21 0.65
C -0.51 0.26 0.66
Br -1.35 1.28 2.02
N -1.31 -0.35 -0.14
C -0.79 -1.17 -1.14
C -1.83 -1.68 -2.08
O 0.39 -1.47 -1.27
H 0.94 2.81 1.61
H 2.61 2.55 2.36
H 2.68 0.28 1.57
H 1.13 -0.48 -0.04
H -2.25 -0.83 -2.63
H -2.65 -2.13 -1.52
H -1.40 -2.39 -2.78

16
transition state, 24 kJ/mol above the reactant
C 1.83 2.14 1.62
C 1.76 0.82 1.46
N 0.78 0.18 0.67
C -0.51 0.20 0.82
Br -1.32 1.06 2.30
N -1.37 -0.39 -0.01
C -0.83 -1.03 -1.06
C -1.77 -1.64 -2.04
O 0.42 -1.12 -1.29
H 1.10 2.81 1.17
H 2.62 2.57 2.21
H 2.50 0.15 1.88
H 0.90 -0.51 -0.37
H -2.01 -0.89 -2.80
H -2.70 -1.93 -1.55
H -1.31 -2.49 -2.53

16
product, 9 kJ/mol relative to the reactant
C 1.82 2.18 1.71
C 1.75 0.86 1.55
N 0.85 0.22 0.68
C -0.41 0.14 0.85
Br -1.30 0.87 2.38
N -1.30 -0.46 0.00
C -0.86 -0.98 -1.10
C -1.82 -1.64 -2.04
O 0.39 -0.99 -1.52
H 1.15 2.85 1.20
H 2.58 2.60 2.35
H 2.44 0.19 2.04
H 0.92 -0.54 -0.81
H -1.81 -1.10 -2.99
H -2.81 -1.63 -1.62
H -1.49 -2.66 -2.24

Bond lengths, start to saddle to product (Å; atoms in order): N3–H13 1.03, 1.25, 1.67; O9–H13 1.74, 1.21, 1.00


N#CCCC(F)CO → F.N#CC/C=C\CO (loss of hydrogen fluoride)

16
reactant, positions in Å
C -0.38 1.02 0.61
C 0.77 0.75 -0.34
C 0.54 -0.37 -1.33
O 1.57 -0.29 -2.30
C -0.74 -0.16 1.51
C -1.53 -1.18 0.82
N -2.17 -1.96 0.26
F 1.89 0.44 0.43
H -0.08 1.85 1.25
H -1.25 1.35 0.04
H 1.02 1.66 -0.90
H -0.44 -0.24 -1.79
H 0.56 -1.33 -0.81
H 1.57 -1.10 -2.81
H 0.17 -0.62 1.90
H -1.32 0.19 2.36

16
transition state, 263 kJ/mol above the reactant
C -0.47 0.99 0.51
C 0.41 0.78 -0.56
C 0.84 -0.56 -1.04
O 1.86 -0.41 -1.98
C -1.10 -0.18 1.25
C -2.06 -0.92 0.42
N -2.78 -1.49 -0.28
F 1.93 1.21 0.58
H 0.71 1.27 1.00
H -1.05 1.90 0.47
H 0.64 1.60 -1.23
H -0.06 -1.01 -1.48
H 1.14 -1.18 -0.19
H 2.14 -1.28 -2.28
H -0.34 -0.88 1.58
H -1.61 0.18 2.13

16
product, 26 kJ/mol relative to the reactant
C -0.84 1.14 0.21
C -0.19 0.93 -0.93
C 0.45 -0.36 -1.32
O 1.88 -0.15 -1.30
C -1.01 0.13 1.32
C -1.87 -0.99 0.93
N -2.53 -1.88 0.60
F 2.27 -0.19 1.26
H 2.25 -0.12 0.32
H -1.28 2.12 0.38
H -0.11 1.74 -1.65
H 0.15 -0.64 -2.33
H 0.19 -1.17 -0.64
H 2.30 -0.89 -1.75
H -0.03 -0.27 1.62
H -1.44 0.60 2.20

Changing bonds at start, saddle and product (Å; atoms numbered as listed): C1–H9 1.09, 1.31, 3.34; C2–F8 1.39, 1.94, 3.48; F8–H9 2.56, 1.29, 0.94